Calculated barriers (gas phase, electronic energies; relative to separate molecules; closed-shell steps only; from a machine-learned potential, ±0.7 kcal/mol)

CCSC#C[OH:2].O=[N:1]C1(Cl)CC1 → CCSC#C[O-:2].O=[NH+:1]C1(Cl)CC1 (hydrogen transfer between molecules): broken O2–H3; formed N1–H3; barrier 7 kcal/mol

CCS[C:3]#C[OH:4].ClC1([N:2]=[O:1])CC1 → CCS[C:3](=C=[O:4])[N:2](C1(Cl)CC1)[OH:1] (addition): broken O4–H5; formed O1–H5, N2–C3; barrier 7 kcal/mol

CCS[C:3]#C[OH:4].ClC1([N:2]=[O:1])CC1 → CCS[C:3](=C=[O:4])[O:1][NH:2]C1(Cl)CC1 (addition): broken O4–H5; formed O1–C3, N2–H5; barrier 8 kcal/mol

Br[C@H]1O[C@@H]1[C:3]#[N:2].CN(S)[PH:1]C#N → CN(S)[P:1](C#N)[C:3]([C@H]1O[C@@H]1Br)=[NH:2] (addition): broken P1–H4; formed P1–C3, H4–N2; barrier 48 kcal/mol

Br[C@H]1O[C@@H:4]1C#[N:3].CN(S)P[C:1]#[N:2] → CN(S)P[C:1](=[NH:2])[N:3]=C=[C:4]1OC1Br (addition): broken C4–H5; formed C1–N3, N2–H5; barrier 52 kcal/mol

C=C([SiH2:1]C)[N:2](C)[SiH3] → C=C([SiH-:1]C)[NH+:2](C)[SiH3] ([1,3] hydrogen shift): broken Si1–H3; formed N2–H3; barrier 66 kcal/mol

C=C([SiH2][CH3:1])N(C)[SiH3:2] → C=C1[SiH2][CH2:1][SiH2:2]N1C.[H:3][H:4] (loss of hydrogen): broken C1–H3, Si2–H4; formed C1–Si2, H3–H4; barrier 69 kcal/mol

C=[C:1]([SiH2:2]C)[N:3](C)[SiH3] → C=[CH:1][SiH:2](C)[N:3](C)[SiH3] (rearrangement): broken C1–N3, Si2–H4; formed C1–H4, Si2–N3; barrier 76 kcal/mol

CN([SiH3])[C:2](=[CH2:1])[SiH2:3]C → CN([SiH3])[C@H:2]1[CH2:1][Si@H:3]1C (rearrangement): broken Si3–H4; formed C1–Si3, C2–H4; barrier 77 kcal/mol

C=C(N([SiH3])[CH3:2])[SiH2:1]C → C=C1N([SiH3])[CH2:2][SiH:1]1C.[H:3][H:4] (loss of hydrogen): broken Si1–H3, C2–H4; formed Si1–C2, H3–H4; barrier 84 kcal/mol